Hydrogen shift, carried by another molecule, calculated barrier and reaction energy (gas phase, no zero-point energy; relative to the pair in contact; products in contact; closed-shell steps only; machine-learned potential, ±0.5 kcal/mol)

barrier, reaction energy in kcal/mol
- C=C=CS(C)(=O)=O.CC(=O)[O-] → C=C=CS(=C)(=O)[O-].CC(=O)O: 64, 21
- C=C=CC#N.[Cl-] → C#CCC#N.[Cl-]: 28, 2
- C=C=CSC.[Br-] → CC#CSC.[Br-]: 49, 2
- C=C=CSC.[Cl-] → CC#CSC.[Cl-]: 40, -1
- C=C=CC#N.[Cl-] → C=C=C=C=N.[Cl-]: 29, 21
- C=C=CP(C)C.[Cl-] → CC#CP(C)C.[Cl-]: 40, -2
- C=C=C[N+](=O)[O-].[Cl-] → C=C=[C-][N+](=O)O.[Cl-]: 29, 20
- C=C=C.[Br-] → C#CC.[Br-]: 56, -2
- C=C=CNC(C)=O.[Br-] → C=C=C/N=C(/C)O.[Br-]: 46, 14
- C=C=CBr.[Br-] → CC#CBr.[Br-]: 46, 4
- C=C=CS(C)(=O)=O.O=N[O-] → C=C=CS(=C)(=O)[O-].O=NO: 65, 22
- C=C=CC#N.[Br-] → C#CCC#N.[Br-]: 37, 2